Addition, calculated (electronic energies, gas phase; relative to separate molecules; closed-shell steps only; from a machine-learned potential)

reaction energy in kJ/mol
CC(=S)SN=O.CSCC(Cl)Cl>>CS[C@H](C(Cl)Cl)[C@@](C)(S)SN=O  -47 ± 4
C1S[C@H]2P[C@@H]12.C=C(C)N[SiH3]>>C[C@@H](CP1[C@H]2CS[C@H]21)N[SiH3]  -83 ± 3
CN1N=C(Br)C(=S)S1.COC1=CNS1>>COC1=CN(SC2SN(C)N=C2Br)S1  +21 ± 4
C=NC(N)O.S=c1[nH][nH]scno1>>C=N[C@H](O)N[C@@H]1NOC(=S)NNS1  -79 ± 4
C=C(O)C(C)=S.N1C2=C1SOS2>>C/C([S-])=C(\O)CC12[NH+]=C1SOS2  -98 ± 9
FC1=NNN1.S=C/C=C/Cl>>FC1=NNN1C(C=S)CCl  -64 ± 3
CC1=CNCO1.CNC(O)C=S>>CN([C@H](O)C=S)[C@@]1(C)CNCO1  -70 ± 4
CC(O)C(=O)S.N#CP1C=CC1>>C[C@H](O)C(=S)O[C@@H]1CCP1C#N  -63 ± 4
C#CC=N.CC=C=NCN>>C=C/C(=N/CN)C(=C)C=N  -207 ± 3
O/C(Cl)=C(/F)Br.[SiH3]CC=S>>O[C@](Cl)(S/C=C/[SiH3])[C@@H](F)Br  -110 ± 3